Calculated relative energies of isomers, kcal/mol (gas phase, no zero-point energy; best shapes found; from a machine-learned potential)

isomer,energy
C=C1[N-]N(C)C(C#[NH+])=C1F,0
C/N=C(C#[NH+])\C(F)=C1\C[N-]1,30 ± 2
CN1C(=C=N)C(F)=C2CN21,37 ± 2

isomer,energy
N=C/C=C(\S)CO,0
O/C=C(/S)C1CN1,11 ± 1
C=[NH+]/C=C(\[S-])CO,12 ± 1
OCC(=S)C1CN1,13 ± 1